Loss of carbon monoxide, calculated barrier and reaction energy (electronic energies, gas phase; products apart; closed-shell steps only)

(barrier, reaction energy; kcal/mol)
O=CO[C@H]1N[C@@H]1O>>O[C@H]1N[C@@H]1O.[C-]#[O+]  69.2 ± 0.5  9.0 ± 0.5
O=CC1=NCC(F)=C1>>FC1=C[C]NC1.[C-]#[O+]  64.4 ± 0.6  37.7 ± 0.6
CC#CC(C)C(=O)F>>CC=C=C(C)F.[C-]#[O+]  71.2 ± 0.6  20.2 ± 0.6
CCB(O)C(=O)Cl>>CCB(O)Cl.[C-]#[O+]  6.6 ± 0.5  -19.0 ± 0.5
CC#CC(C)C(=O)F>>CC#CC(C)F.[C-]#[O+]  90.8 ± 0.6  18.0 ± 0.6
ClC1[CH-][N+]#CO1>>ClC1C=N1.[C-]#[O+]  31.1 ± 2.0  -17.6 ± 0.5
C=C(C)/C(C=O)=C\C>>CC=C=C(C)C.[C-]#[O+]  55.1 ± 0.4  15.3 ± 0.3
C[C@H]1N=CO[C@@]1(Cl)C(=O)F>>C[C@H]1N=CO[C@]1(F)Cl.[C-]#[O+]  88.0 ± 0.7  8.1 ± 0.7
O=CC(=O)PC(=O)OCO>>O=C(OCO)[PH]#CO.[C-]#[O+]  58.1 ± 0.7  47.3 ± 0.7
CCNC(=O)B(C)O>>CCNB(C)O.[C-]#[O+]  33.1 ± 0.6  -7.4 ± 0.6